Computed activation energies (gas phase, no zero-point energy; relative to separate molecules; closed-shell steps only)

From C=[N+](C)[O-].O=C(O)CS(=O)(=O)Cl
→ C=[N+](C)OS(=O)(=O)/C=C(\[O-])O.Cl: barrier 27.8 ± 0.9 kcal/mol
→ CN(CCl)OS(=O)(=O)CC(=O)O: barrier 33.3 ± 0.9 kcal/mol

From C=[N+](C)[O-].O=S(=O)(Cl)Cc1ccco1
→ C=NC.O=S1(Cl)(Cc2ccco2)OO1: barrier 73.7 ± 1.0 kcal/mol

From C=[N+](C)[O-].N#CCS(=O)(=O)Cl
→ C=NC.N#CCOS(=O)(=O)Cl: barrier 73.6 ± 0.9 kcal/mol

From C=[N+](C)[O-].O=S(=O)(Cl)CBr
→ CN(CCl)OS(=O)(=O)CBr: barrier 33.6 ± 0.7 kcal/mol
→ CN1COS(=O)(Cl)(CBr)O1: barrier 36.7 ± 0.7 kcal/mol
→ C=NC.O=S1(Cl)(CBr)OO1: barrier 62.1 ± 0.8 kcal/mol

From C=[N+](C)[O-].O=S(=O)(Cl)CF
→ CN(CS(=O)(=O)Cl)OCF: barrier 45.9 ± 0.7 kcal/mol
→ C=S(=O)([O-])Cl.C[N+](=O)CF: barrier 56.3 ± 2.1 kcal/mol

From C=CCS(=O)(=O)Cl.C=[N+](C)[O-]
→ C=CCS1(=O)(Cl)OCN(C)O1: barrier 32.1 ± 0.8 kcal/mol
→ C=CCS(=O)(=O)ON(C)CCl: barrier 34.2 ± 0.8 kcal/mol
→ C=NC.O=S(=O)(Cl)CC1CO1: barrier 47.8 ± 0.8 kcal/mol
→ C=CCS1(=O)(Cl)OO1.C=NC: barrier 74.0 ± 0.8 kcal/mol

From COCCS(=O)(=O)Cl.O=[O+][O-]
→ O=S(=O)(Cl)CCOCOOO: barrier 23.6 ± 2.2 kcal/mol

From Nc1ccc(CS(=O)(=O)Cl)cc1.O=[O+][O-]
→ [NH2+]=C1C=CC(=CS(=O)(=O)Cl)C=C1.[O-]OO: barrier 24.4 ± 2.3 kcal/mol